Calculated relative energies of isomers, kJ/mol (gas phase, no zero-point energy; best shapes found; machine-learned potential)

O=C(O)[C@H]1CCO[C@@H]1S < O=C(O)/C(=C\S)CCO < C=C[C@H](C(=O)O)[C@H](O)S < O=C(O)C(C=S)CCO < OC(O)=CCCOC=S < C=COC(S)C=C(O)O < OC1(O)S[C@H]2OCC[C@@H]21
0, 32 ± 3, 41 ± 3, 48 ± 3, 122 ± 3, 160 ± 3, 189 ± 3

CNC1=NCCC(F)C1 < CNC1=NCCCC1F < C/N=C1/NCCCC1F < CNC1=C(F)CCCN1 < C=N/C(NC)=C(/F)CC
0, 9 ± 3, 33 ± 3, 65 ± 3, 130 ± 3

CSC[C@](C)(N)[C@H](F)[SiH3] < CS[C@](C)(N)C[C@H](F)[SiH3] < CN[C@@](C)(CS)[C@H](F)[SiH3]
0, 1 ± 3, 29 ± 3

C=C/C(O)=C/CNO < C/C=C(O)\C=C\NO < C/C=C(/O)C1CN1O < C=C[C@H](O)[C@H]1CNO1
0, 3 ± 2, 69 ± 2, 88 ± 2

C=CCCC(=C)[O-] < C=C(O)C/C=C/[CH2-] < C=CC[CH-]C(=C)O < [CH-]=C(O)CCC=C < [CH-]=CCCC(=C)O < C=CCOC(=C)[CH2-]
0, 91 ± 1, 127 ± 1, 174 ± 1, 175 ± 1, 188 ± 1

Cc1ccc(C/C([O-])=C\F)cc1 < Cc1ccc([CH-]/C(O)=C\F)cc1 < [CH2-]/C(=C\F)Oc1ccc(C)cc1 < Cc1[c-]cc(C/C(O)=C\F)cc1 < C=C1C=CC(C)=CC1O/[C-]=C/F
0, 69 ± 4, 157 ± 4, 171 ± 4, 321 ± 4